Calculated relative energies of isomers, kcal/mol (gas phase, electronic energies; best shapes found; ±0.6 kcal/mol)

isomer,energy
CC(=N)/C=C\CO,0.0
CC(=N)/C=C/CO,0.7
C[C@@]12C[C@@H](CO1)N2,10.7
CC1=CC(CO)N1,17.2

isomer,energy
C=NCC(C)(CO)NO,0.0
CN1CC(C)(NO)CO1,24.4
C/C(CON(C)C)=N\O,28.0
CN1CC(C)([NH2+][O-])CO1,43.0

isomer,energy
N#CCC#CC1=NC(Cl)CN1,0.0
N#CCC=C=C1N=C(Cl)CN1,2.1
N#CC=C=C=C1NCC(Cl)N1,5.7
C=[NH+][C-](C#CCC#N)/N=C\Cl,38.5

isomer,energy
COC(=O)[C@@H]1[C@H](C)[C@H]1F,0.0
C/C=C(F)\C=C(/O)OC,12.3
C=CC(F)/C=C(\O)OC,18.6